Easiest reactions found, calculated (electronic energies, gas phase; reactants and products apart; ±0.8 kcal/mol)

# C=NC[C@](O)(C[SiH3])[C@H](C)CC

| product | barrier (kcal/mol) | reaction energy (kcal/mol) |
|---|---|---|
| CC[C@@H](C)[C@@]1(C[SiH3])CNCO1 | 49.7 | -7.3 |
| C=NC.CCC(C)C(=O)C[SiH3] | 49.8 | 10.9 |
| C=NC/C(C[SiH3])=C(/C)CC.O | 74.1 | 14.5 |
| C=NCC(=O)C(C)CC.C[SiH3] | 85.3 | 10.0 |
| C=NCC(=O)C[SiH3].CCCC | 90.1 | 11.1 |
| C=N/C=C(\O)C(C)CC.C[SiH3] | 93.5 | 9.8 |

* * *

# C1N[SiH2]CO1.C[SiH](C)O

| product | barrier (kcal/mol) | reaction energy (kcal/mol) |
|---|---|---|
| C[Si](C)(O)NCOC[SiH3] | 21.4 | -16.9 |
| COCN[SiH2]O[SiH](C)C | 29.1 | -46.0 |
| C[SiH](C)O[SiH]1COCN1.[H][H] | 30.9 | -27.4 |
| C[SiH2]COCN[SiH](C)O | 43.6 | -15.7 |
| C[SiH2]O.C[SiH]1COCN1 | 57.2 | -0.2 |